Calculated reactions, lowest barriers found (gas phase, no zero-point energy; products apart; from a machine-learned potential)

reaction, reaction energy, barrier (kJ/mol)
C=CCOC(O)O>>C=CCOC=O.O,-6 ± 1,175 ± 1
C=CCOC(O)O>>C=CCO.O=CO,7 ± 1,182 ± 1
C=CCOC(O)O>>C=CC.O=C(O)O,-81 ± 1,208 ± 1
C=CCOC(O)O>>C[C@H]1CO[C@H](O)O1,-53 ± 1,228 ± 1
C=CCOC(O)O>>C[C@H]1CO[C@@H](O)O1,-53 ± 1,242 ± 1
FC(Cl)=C=C1CCCNS1>>N=CCCC(=S)/C=C(/F)Cl,-64 ± 3,189 ± 3
FC(Cl)=C=C1CCCNS1>>Cl.FC#CC1=CCCNS1,114 ± 3,214 ± 3
FC(Cl)=C=C1CCCNS1>>FC#CC1(Cl)CCCNS1,62 ± 3,234 ± 3
FC(Cl)=C=C1CCCNS1>>ClC#CC1=CCCNS1.F,49 ± 3,257 ± 3
FC(Cl)=C=C1CCCNS1>>F/C(Cl)=C1/NCCCC1=S,-99 ± 3,279 ± 3
FC(Cl)=C=C1CCCNS1>>C=CCC(=C=C(F)Cl)SN,66 ± 3,337 ± 3
FC(Cl)=C=C1CCCNS1>>C=NSC(=C=C(F)Cl)CC,64 ± 3,449 ± 3